[1,6] hydrogen shift, calculated reaction energy (gas phase, no zero-point energy; closed-shell steps only; machine-learned potential)

reaction energy in kJ/mol
C/N=C/C#CC(C)S>>C/[NH+]=C/C#CC(C)[S-]  103 ± 2
CS(=O)C(O)CC(=O)CC=O>>C[S+](O)C(O)CC(=O)/C=C\[O-]  114 ± 3
CB(S)C(C)(CF)SC=N>>CB([S-])C(C)(CF)SC=[NH2+]  36 ± 3
CSC(C)OC(F)=C=S>>C=[S+]C(C)O/C(F)=C/[S-]  101 ± 9
OC(F)N=C=CC#CS>>OC(F)[NH+]=C=CC#C[S-]  84 ± 3
C/C=C(\C)C(=C=N)C(C)=O>>C=C/C(C)=C(\[C]N)C(C)=O  126 ± 3